Computed reactions, easiest found (gas phase, electronic energies; products apart; closed-shell steps only; from a machine-learned potential, ±0.6 kcal/mol)

reaction, barrier, reaction energy (kcal/mol)
C=CC(=N)CONC>>CC1C(=N)CON1C  54  -16
C=CC(=N)CONC>>CNOCC1=CCN1  57  +21
C=CC(=N)CONC>>C=CC(=N)CO.C=N  59  -20
C=CC(=N)CONC>>C=CC(=N)C=O.CN  63  -24
C=CC(=N)CONC>>N=C1CCCNOC1  92  -20
CC1=C(Cl)ONCC1>>C=C(C)C(=O)Cl.C=N  19  -19